Substituent effects on [R]C#N with silane (addition), calculated (gas phase, electronic energies; relative to separate molecules; closed-shell steps only; lowest routes found)

R = methoxy: COC#N.[SiH4] → COC(=N)[SiH3]

| R | barrier (eV) | reaction energy (eV) |
|---|---|---|
| methoxy | 2.60 ± 0.09 | -1.28 ± 0.02 |
| isopropenyl | 2.86 ± 0.02 | -0.45 ± 0.02 |
| tert-butyl | 2.88 ± 0.02 | -0.27 ± 0.02 |
| 2-oxopropyl | 2.89 ± 0.03 | -0.46 ± 0.02 |
| isopropyl | 2.90 ± 0.02 | -0.27 ± 0.02 |
| cyclobutyl | 2.91 ± 0.02 | -0.30 ± 0.02 |
| H | 2.94 ± 0.02 | -0.38 ± 0.01 |
| methyl | 2.96 ± 0.02 | -0.26 ± 0.01 |
| trimethylsilyl | 2.96 ± 0.03 | +0.23 ± 0.02 |